Easiest reactions found, calculated (gas phase, no zero-point energy; from a machine-learned potential, ±0.09 eV)

product, reaction energy, barrier (eV)

Start: CC1(N=S)CNCOC1
C=NCOC/C(C)=N\S	-0.13	0.88
CC1(N[S-])C=[NH+]COC1	0.31	1.70  ([1,3] hydrogen shift)